Calculated reactions, lowest barriers found (gas phase, no zero-point energy; reactants and products apart; closed-shell steps only)

# C#C/C=C/C.C=CC(=C)OC

| product | barrier (kcal/mol) | reaction energy (kcal/mol) | kind |
|---|---|---|---|
| C/C=C/C1=CCC=C(OC)C1 | 26.7 ± 0.4 | -56.9 ± 0.4 | [4+2] cycloaddition |
| C=C(OC)[C@H]1CC=C=C[C@@H]1C | 27.0 ± 0.5 | -13.4 ± 0.4 | [4+2] cycloaddition |
| C=C[C@]1(OC)CC=C=C[C@@H]1C | 27.2 ± 0.5 | -5.1 ± 0.5 | [4+2] cycloaddition |
| C#C[C@H](C=C)[C@](C)(C=C)OC | 39.0 ± 0.4 | -11.6 ± 0.4 | addition |

---

# C=C1N=N[C@](C)(CC)[C@@H]1S

| product | barrier (kcal/mol) | reaction energy (kcal/mol) | kind |
|---|---|---|---|
| C=C1N=[NH+][C@](C)(CC)[C@@H]1[S-] | 56.3 ± 2.1 | 30.4 ± 2.1 | [1,4] hydrogen shift |
| C=C1[C@@H](S)[C@@]2(C)CCN1N2 | 61.1 ± 2.1 | 4.2 ± 0.7 |  |
| C=C1[NH+]=N[C@](C)(CC)[C@@H]1[S-] | 61.4 ± 0.7 | 34.5 ± 2.1 | [1,4] hydrogen shift |
| CC1=NN2[C@H](C)[C@]2(C)[C@@H]1S | 72.3 ± 2.1 | 7.3 ± 0.7 |  |
| C=C(CC)/N=N\C(C)=C/S | 76.7 ± 0.8 | 27.1 ± 0.7 |  |

---

# CC(=O)C/C=C(/C)CCO

| product | barrier (kcal/mol) | reaction energy (kcal/mol) | kind |
|---|---|---|---|
| C=C(C)CCC(C)=O.C=O | 48.8 ± 0.4 | 22.3 ± 0.4 | loss of formaldehyde |
| CC(=O)CCC1(C)CCO1 | 72.3 ± 0.4 | 8.2 ± 0.4 |  |
| C=C/C(C)=C\CC(C)=O.O | 74.5 ± 0.4 | 11.8 ± 0.4 | loss of water |
| C[C@H]1C=C[C@](C)(CCO)O1 | 78.2 ± 0.5 | 3.5 ± 0.4 |  |
| CC(=O)C[C@H]1OCC[C@H]1C | 81.4 ± 0.4 | -6.5 ± 0.4 |  |
| C=O.CC(=O)CC=C(C)C | 95.1 ± 0.4 | 21.5 ± 0.4 | loss of formaldehyde |